Calculated barriers (gas phase, electronic energies; relative to separate molecules; machine-learned potential)

**C=CC(=O)F.NCC1NC1=O**
1. C=C[C@](O)(F)OC1=N[C@H]1CN; activation energy 27.8 ± 0.8 kcal/mol  (addition)
2. NC[C@H]1N[C@]12OCC=C(F)O2; activation energy 32.3 ± 0.8 kcal/mol  ([4+2] cycloaddition)
3. NCC1N=C1OCCC(=O)F; activation energy 38.3 ± 0.8 kcal/mol  (addition)

* * *

**F[C@]1(Cl)S[C@@H]2OC[C@@H]21**
1. C1=COC1.FC(=S)Cl; activation energy 46.7 ± 0.6 kcal/mol  (retro-[2+2] cycloaddition)
2. FC(=S)[C@H]1CO[C@@H]1Cl; activation energy 47.5 ± 0.6 kcal/mol
3. F/C(Cl)=C/COC=S; activation energy 49.8 ± 2.1 kcal/mol
4. C=O.FC1(Cl)C=CS1; activation energy 59.5 ± 2.1 kcal/mol  (retro-[2+2] cycloaddition)
5. O=C[C@@H]1CS[C@]1(F)Cl; activation energy 59.6 ± 2.1 kcal/mol

* * *

**CN(C)C1BNC1**
1. C[N+](C)=C[BH-]1CN1; activation energy 31.5 ± 0.5 kcal/mol  ([1,2] shift of a group)
2. BN/C=C/N(C)C; activation energy 57.4 ± 0.5 kcal/mol
3. C[N+](C)=CC1[BH2-]N1; activation energy 65.6 ± 0.5 kcal/mol
4. BN1CC1N(C)C; activation energy 82.8 ± 0.7 kcal/mol
5. B=NCCN(C)C; activation energy 87.2 ± 0.6 kcal/mol

* * *

**CC1=NOC/C1=C1/NO1**
1. CC1=NOCC12NC2=O; activation energy 10.1 ± 2.1 kcal/mol  ([1,3] shift of a group)

* * *

**NC1(F)C2=CCC1=NC2**
1. N/C(F)=C1/CN=C2CC21; activation energy 8.9 ± 0.7 kcal/mol  ([1,3] shift of a group)
2. N[C@]1(F)[C@@]23C=C[C@@]12NC3; activation energy 33.5 ± 0.7 kcal/mol
3. N[C@]1(F)[C@]23C=N[C@]12CC3; activation energy 34.1 ± 0.7 kcal/mol

* * *

**CPCS/C(C)=C(/N)F**
1. C=PC.C[C@H]1S[C@]1(N)F; activation energy 45.4 ± 0.6 kcal/mol
2. CPCSC(C)=C=N.F; activation energy 54.7 ± 0.6 kcal/mol  (loss of hydrogen fluoride)